Easiest reactions found, calculated (gas phase, no zero-point energy; products apart; closed-shell steps only; from a machine-learned potential)

reaction, barrier, reaction energy (eV)
COC(C)/C=C1/CN1 -> CO[C@@H](C)[C@H]1CC1=N | 1.65 ± 0.09 | -0.30 ± 0.02
COC(C)/C=C1/CN1 -> C/C=C/C1=NC1.CO | 1.72 ± 0.03 | 0.35 ± 0.02
COC(C)/C=C1/CN1 -> C/C=C/C1CN1.C=O | 2.06 ± 0.03 | 0.09 ± 0.03
COC(C)/C=C1/CN1 -> C=[NH+]/[C-]=C\C(C)OC | 2.13 ± 0.03 | 1.32 ± 0.02
COC(C)/C=C1/CN1 -> CN=C=CC(C)OC | 2.44 ± 0.02 | -0.62 ± 0.02
COC(C)/C=C1/CN1 -> CO[C@@H](C)[C@H]1[C@@H]2CN12 | 2.98 ± 0.02 | 0.22 ± 0.02
COC(C)/C=C1/CN1 -> C.CO/C=C/C1=NC1 | 3.01 ± 0.02 | 0.35 ± 0.02
COC(C)/C=C1/CN1 -> CO[C@@H](C)[C@@H]1[C@H]2CN12 | 3.08 ± 0.02 | 0.28 ± 0.02
CCCOCO/C(F)=C/Cl -> C=CC.OCO/C(F)=C/Cl | 3.03 ± 0.03 | 0.71 ± 0.03
CCCOCO/C(F)=C/Cl -> CCCOC[OH+]/C(F)=[C-]/Cl | 3.65 ± 0.03 | 3.59 ± 0.03
CCCOCO/C(F)=C/Cl -> CC[C@@H]1OCO[C@@]1(F)CCl | 3.79 ± 0.03 | -1.30 ± 0.03
CCCOCO/C(F)=C/Cl -> CC(C)OCO/C(F)=C/Cl | 3.84 ± 0.03 | -0.11 ± 0.03
C=C1C(=C=O)CC[SiH]1C -> C[C@@]12C[Si@@H]1CCC2=C=O | 3.19 ± 0.09 | 0.96 ± 0.03
C=C1C(=C=O)CC[SiH]1C -> C=C[SiH](C)C(C)=C=C=O | 4.12 ± 0.03 | 1.26 ± 0.03